Calculated reaction path (gas phase, no zero-point energy; ±0.03 eV)

CC(C)(NC1CO1)ON → CC(C)(/N=C/CO)ON

21
reactant, positions in Å
C -0.77 0.03 -1.77
C -0.75 0.02 -0.26
C -0.94 -1.38 0.30
N 0.46 0.66 0.25
C 1.69 0.25 -0.29
C 2.88 0.18 0.53
O 2.26 -1.03 0.09
O -1.86 0.84 0.10
N -1.87 1.05 1.51
H -0.54 1.02 -2.15
H -0.06 -0.69 -2.18
H -1.77 -0.26 -2.11
H -1.84 -1.83 -0.11
H -1.02 -1.34 1.38
H -0.08 -2.00 0.04
H 0.46 0.61 1.26
H 1.80 0.44 -1.35
H 3.86 0.39 0.09
H 2.80 0.38 1.59
H -2.80 0.76 1.80
H -1.84 2.06 1.60

21
transition state, 1.36 eV above the reactant
C -0.71 0.30 -1.87
C -0.76 -0.01 -0.39
C -1.05 -1.47 -0.10
N 0.49 0.34 0.28
C 1.69 0.30 -0.17
C 2.82 0.32 0.84
O 2.46 -0.64 1.71
O -1.77 0.85 0.12
N -1.86 0.70 1.54
H -0.44 1.34 -2.03
H -0.00 -0.35 -2.38
H -1.70 0.12 -2.29
H -2.02 -1.74 -0.53
H -1.06 -1.65 0.97
H -0.28 -2.10 -0.54
H 0.45 0.32 1.31
H 1.83 0.11 -1.23
H 3.76 0.14 0.27
H 2.91 1.36 1.25
H -2.77 0.27 1.70
H -1.92 1.65 1.87

21
product, -0.63 eV relative to the reactant
C -0.73 0.85 -1.71
C -0.80 0.03 -0.43
C -0.95 -1.46 -0.71
N 0.35 0.30 0.42
C 1.52 -0.01 0.03
C 2.69 0.29 0.90
O 2.31 0.91 2.10
O -1.95 0.54 0.23
N -2.11 -0.13 1.49
H -0.62 1.90 -1.46
H 0.11 0.53 -2.31
H -1.65 0.71 -2.28
H -1.86 -1.63 -1.27
H -1.00 -2.01 0.23
H -0.10 -1.82 -1.29
H 1.35 0.99 2.05
H 1.73 -0.50 -0.93
H 3.23 -0.64 1.11
H 3.38 0.94 0.34
H -3.12 -0.10 1.62
H -1.72 0.52 2.17

Bond lengths, start to saddle to product (Å; atoms in order): N4-H16 1.01, 1.02, 2.03; C5-O7 1.45, 2.23, 2.40; O7-H16 2.70, 2.26, 0.97


CN(C)c1cncs1 → CN(C)c1[c-][nH+]cs1 ([1,2] hydrogen shift)

16
reactant, positions in Å
C 0.80 1.08 -1.07
C 0.47 0.34 0.04
S 1.89 0.09 1.00
C 2.80 1.00 -0.15
N 2.12 1.45 -1.16
N -0.78 -0.10 0.45
C -0.81 -1.41 1.09
C -1.82 0.07 -0.55
H 0.12 1.38 -1.84
H 3.86 1.14 -0.02
H -0.12 -1.42 1.94
H -1.81 -1.60 1.47
H -0.53 -2.22 0.40
H -2.77 -0.25 -0.12
H -1.62 -0.52 -1.45
H -1.90 1.12 -0.82

16
transition state, 3.77 eV above the reactant
C 0.57 1.14 -1.15
C 0.35 0.31 -0.06
S 1.84 -0.01 0.78
C 2.68 1.11 -0.18
N 1.92 1.56 -1.17
N -0.84 -0.22 0.37
C -0.77 -1.42 1.18
C -1.90 -0.22 -0.62
H 1.12 2.36 -1.49
H 3.72 1.36 -0.03
H -0.16 -1.24 2.06
H -1.77 -1.67 1.51
H -0.35 -2.27 0.63
H -2.84 -0.46 -0.13
H -1.72 -0.95 -1.42
H -1.96 0.77 -1.07

16
product, 1.91 eV relative to the reactant
C 0.35 1.26 -1.10
C 0.25 0.39 -0.03
S 1.75 0.17 0.86
C 2.52 1.26 -0.16
N 1.66 1.70 -1.08
N -0.90 -0.26 0.40
C -0.70 -1.47 1.18
C -1.94 -0.36 -0.60
H 1.97 2.36 -1.78
H 3.56 1.55 -0.09
H -0.13 -1.24 2.08
H -1.68 -1.84 1.49
H -0.18 -2.25 0.62
H -2.85 -0.70 -0.12
H -1.68 -1.04 -1.41
H -2.11 0.63 -1.04

Changing bonds at start, saddle and product (Å; atoms numbered as listed): C1-H9 1.08, 1.38, 2.07; N5-H9 2.12, 1.18, 1.01